Computed reactions and barriers (gas phase, no zero-point energy; products apart; machine-learned potential, ±1.4 kJ/mol)

O=C/C([O:3][CH2:2][CH3:1])=[CH:4]\O>>O=CC(=[O:3])[CH2:4]O.[CH2:1]=[CH2:2]
broken C1–H5, C2–O3; formed C4–H5
barrier 222 kJ/mol, ΔE +82 kJ/mol

CCO/C(C=[O:1])=[CH:2]/O>>CCOC1=C[O:1][CH:2]1O
formed O1–C2
barrier 268 kJ/mol, ΔE +124 kJ/mol

CC[O:1]/C(C=O)=[CH:2]/O>>CC[OH+:1]/C(C=O)=[C-:2]/O
broken C2–H3; formed O1–H3
barrier 315 kJ/mol, ΔE +308 kJ/mol

O/[CH:3]=C(\C=[O:2])OC[CH3:1]>>O[CH:3]1/C(=C\[OH:2])OC[CH2:1]1
broken C1–H4; formed C1–C3, O2–H4
barrier 402 kJ/mol, ΔE +5 kJ/mol